Calculated reactions (gas phase, electronic energies; relative to separate molecules; closed-shell steps only)

# CC1=CC[C@H](N)[C@@H]1C

| product | barrier (kcal/mol) | kind |
|---|---|---|
| C=C[C@H](C)[C@@H](C)C=N | 72.2 ± 0.6 |  |
| C/C=C(/C)C(C)C=N | 96.2 ± 0.6 |  |
| CC/C(C)=C\CC=N | 96.6 ± 0.6 |  |

# C=C(P)/N=N/Cl.O=C=C=C(O)P

| product | barrier (kcal/mol) | kind |
|---|---|---|
| O=C=C1CC(P)=NN(Cl)C1(O)P | 13.1 ± 0.8 | [4+2] cycloaddition |
| OC(P)=C=C1OCC(P)=NN1Cl | 41.5 ± 0.8 | [4+2] cycloaddition |

# CCC(F)(CN)C(=N)Br

| product | barrier (kcal/mol) | kind |
|---|---|---|
| Br.CCC(F)(C#N)CN | 37.5 ± 0.6 | loss of hydrogen bromide |
| Br.CCC1(F)CNC1=N | 38.5 ± 0.6 | loss of hydrogen bromide |
| C/C=C(/CN)C(=N)Br.F | 62.8 ± 0.6 | loss of hydrogen fluoride |

# CC1=NOC(=O)NC1(O)Cl

| product | barrier (kcal/mol) | kind |
|---|---|---|
| Cc1noc(=O)[nH]c1=O.Cl | 16.5 ± 0.7 | loss of hydrogen chloride |
| Cc1noc(=O)nc1O.Cl | 34.0 ± 0.7 | loss of hydrogen chloride |
| CC1=NOC(O)=NC1(O)Cl | 46.3 ± 0.7 | [1,3] hydrogen shift |
| C/C(N=O)=C(\O)Cl.N=C=O | 71.1 ± 0.7 | retro-[4+2] cycloaddition |
| C/N=C1/OC(=O)NC1(O)Cl | 73.8 ± 0.7 |  |

# C=C=C(C#CF)SCNN

| product | barrier (kcal/mol) | kind |
|---|---|---|
| C=C1[NH2+]NCSC1=C=[C-]F | 33.6 ± 0.7 | ring closure (ring of 6) |
| C=CC(=S)C#CF.C=NN | 34.6 ± 0.7 |  |
| C#CC(=C=CF)SCNN | 57.0 ± 0.7 | [1,5] hydrogen shift |
| C=C=C(C#CF)SC=N.N | 64.5 ± 0.7 | loss of ammonia |

# CC1=C(OCF)NO1

| product | barrier (kcal/mol) | kind |
|---|---|---|
| CC(=O)C(=N)OCF | 17.8 ± 2.1 | ring opening |
| CC1(CF)ONC1=O | 52.1 ± 2.1 | [1,3] shift of a group |